Loss of ethylene, calculated barrier and reaction energy (gas phase, no zero-point energy; products apart; closed-shell steps only)

barrier, reaction energy in kJ/mol
ClCCPCl>>C=C.ClPCl  198 ± 2  54 ± 1
CS(=O)(=O)PCCN>>C=C.CS(=O)([O-])=[PH]=[NH2+]  228 ± 2  65 ± 2
NPCCF>>C=C.NPF  238 ± 2  -15 ± 2
C=C1CCC(OC)N1CC>>C=C.COC1CCC(C)=N1  256 ± 3  69 ± 3
C=N/C(=C\Br)C(C)CC>>C=C.C=N/C(=C/C)CBr  258 ± 3  101 ± 3
C=C(CC)[Si](C)(C)CC>>C=C.CCC(C)=[Si](C)C  264 ± 3  228 ± 3
CCN(N=C=O)SS>>C=C.O=C/N=N\SS  267 ± 2  161 ± 2
CCC(/C=C/N)CBr>>C=C.NC/C=C/CBr  282 ± 2  133 ± 2
CCPC>>C=C.CP  303 ± 1  121 ± 1
CCN(O)C1=CCC1>>C=C.ONC1=CCC1  319 ± 2  104 ± 2
C=CC(C)C(C)C>>C=C.CC=C(C)C  327 ± 8  95 ± 1
CCC(=O)C#CC(=N)N>>C=C.N=C(N)C#CC=O  375 ± 3  143 ± 3